Loss of propene: 6 computed examples (electronic energies, gas phase; products apart; closed-shell steps only)

(barrier, reaction energy; kJ/mol)
BC[C@@H](C)CO[C@@H](C)S → BCOC(C)S.C=CC: 164 ± 3, 121 ± 3
C=C(C)B(CC)C(C)O → C=CC.CCB1OC1C: 181 ± 3, 16 ± 3
CC(=C=N)C(C)C → C=CC.CC#CN: 263 ± 2, 153 ± 2
CC(C)/N=C/CF → C=CC.N=CCF: 300 ± 2, 96 ± 2
CC(C)C(Cl)(C#N)CP → C=CC.N=C=C(Cl)CP: 303 ± 3, 222 ± 3
C=C(C)C(F)(S)CC=O → C=CC.O=CCC(F)=S: 418 ± 9, 85 ± 3